Calculated relative energies of isomers, kcal/mol (gas phase, no zero-point energy; best shapes found; ±0.6 kcal/mol)

C[C@H]1OC(=S)[C@]1(C)S  0.0
CCOC(=S)C(C)=S  1.8
C[C@@H](O)[C@@]1(C)SC1=S  2.9
C=CO/C(S)=C(/C)S  18.3
C[C@H]1O[C@]2(S)S[C@]12C  18.5

C/C(=C\C(C)(C)C)S(C)=O  0.0
CSOC/C=C/C(C)(C)C  4.6
[CH2-][S+](O)/C(C)=C/C(C)(C)C  31.1
CO[S+](C)/[C-]=C/C(C)(C)C  49.5

CC(=S)CC(=O)O  0.0
C=C(C)SC(=O)O  2.8
C[C@]12CO[C@@]1(O)S2  43.5

FC(Cl)CBr  0.0
CC(F)(Cl)Br  0.3
FC(Br)CCl  1.3
FCC(Cl)Br  4.6